Lowest calculated barriers found (gas phase, no zero-point energy; products apart; closed-shell steps only)

reactant: OB(O)N1CC1c1cccs1
product: OB1O[C@@]2(CC=CS2)[C@@H]2CN12
barrier: 68.4 ± 0.8 kcal/mol
reaction energy: +17.2 ± 0.8 kcal/mol

reactant: OB(O)N1CC1c1cccs1
product: C/C(=N/B(O)O)c1cccs1
barrier: 68.4 ± 2.1 kcal/mol
reaction energy: -19.0 ± 0.8 kcal/mol

reactant: OB(O)N1CC1c1cccs1
product: C/C(=N\B(O)O)c1cccs1
barrier: 70.3 ± 2.1 kcal/mol
reaction energy: -20.8 ± 0.8 kcal/mol

* * *

reactant: C/N=C(S)\C(Br)=C(\C)OC
product: CNC(=S)/C(Br)=C(/C)OC
barrier: 26.2 ± 0.7 kcal/mol
reaction energy: -12.8 ± 0.7 kcal/mol

reactant: C/N=C(S)\C(Br)=C(\C)OC
product: C=N/C(S)=C(/Br)C(C)OC
barrier: 37.9 ± 0.7 kcal/mol
reaction energy: +1.1 ± 0.7 kcal/mol

reactant: C/N=C(S)\C(Br)=C(\C)OC
product: C/N=C1/S[C@@](C)(OC)[C@H]1Br
barrier: 48.6 ± 2.1 kcal/mol
reaction energy: -7.2 ± 0.7 kcal/mol

reactant: C/N=C(S)\C(Br)=C(\C)OC
product: CC(=O)/C(Br)=C(/S)N(C)C
barrier: 59.5 ± 0.8 kcal/mol
reaction energy: -13.6 ± 0.7 kcal/mol

reactant: C/N=C(S)\C(Br)=C(\C)OC
product: Br.C=NC(S)=C=C(C)OC
barrier: 63.9 ± 0.7 kcal/mol
reaction energy: +30.6 ± 0.7 kcal/mol

* * *

reactant: C/C=N/[C@@H]([SiH2]N)[C@H](O)F
product: C/C=N/C=C\O.N[SiH2]F
barrier: 22.9 ± 0.7 kcal/mol
reaction energy: -24.9 ± 0.6 kcal/mol

reactant: C/C=N/[C@@H]([SiH2]N)[C@H](O)F
product: C/C=N/C(C=O)[SiH2]N.F
barrier: 43.2 ± 0.6 kcal/mol
reaction energy: +11.9 ± 0.6 kcal/mol

reactant: C/C=N/[C@@H]([SiH2]N)[C@H](O)F
product: C[C@@H]1N[SiH2][C@@H]([C@H](O)F)N1
barrier: 53.4 ± 0.6 kcal/mol
reaction energy: -3.9 ± 0.6 kcal/mol

reactant: C/C=N/[C@@H]([SiH2]N)[C@H](O)F
product: C/C=N/C(=C/O)[SiH2]N.F
barrier: 58.4 ± 0.6 kcal/mol
reaction energy: +14.7 ± 0.7 kcal/mol

reactant: C/C=N/[C@@H]([SiH2]N)[C@H](O)F
product: C=CN[C@@H]([SiH2]N)[C@H](O)F
barrier: 71.8 ± 0.6 kcal/mol
reaction energy: +6.7 ± 0.6 kcal/mol

* * *

reactant: CBC(C)CC=N
product: BC.C/C=C/C=N
barrier: 27.7 ± 0.5 kcal/mol
reaction energy: +27.1 ± 0.5 kcal/mol

reactant: CBC(C)CC=N
product: CB1N=CCC1C.[H][H]
barrier: 29.1 ± 0.5 kcal/mol
reaction energy: -4.6 ± 0.5 kcal/mol

reactant: CBC(C)CC=N
product: BC.C=CCC=N
barrier: 30.1 ± 0.5 kcal/mol
reaction energy: +33.2 ± 0.5 kcal/mol

reactant: CBC(C)CC=N
product: CB1[C@@H](C)C[C@@H]1N
barrier: 41.7 ± 0.5 kcal/mol
reaction energy: +6.0 ± 0.5 kcal/mol

reactant: CBC(C)CC=N
product: CB/N=C\CCC
barrier: 43.9 ± 0.5 kcal/mol
reaction energy: -27.7 ± 0.5 kcal/mol

reactant: CBC(C)CC=N
product: CCB(C)CC=N
barrier: 46.1 ± 0.5 kcal/mol
reaction energy: -12.0 ± 0.5 kcal/mol

reactant: CBC(C)CC=N
product: CBC[C@@H]1C[C@@H]1N
barrier: 55.4 ± 0.5 kcal/mol
reaction energy: +10.3 ± 0.5 kcal/mol

reactant: CBC(C)CC=N
product: C=CN.CB=CC
barrier: 76.3 ± 0.5 kcal/mol
reaction energy: +37.4 ± 0.5 kcal/mol